[2,3] sigmatropic shift, calculated (gas phase, electronic energies; closed-shell steps only; from a machine-learned potential, ±0.03 eV)

reaction energy, barrier in eV
C=NC(=C)OC(=C)N>>C=N[C]CCC(N)=O  -0.14  2.10
O=[N+]([O-])C(c1ccccc1)C(F)F>>O=NOC1C=CC=C/C1=C/C(F)F  1.36  2.43
O=[N+]([O-])C(F)c1ccccc1>>O=NOC1C=CC=C/C1=C\F  1.33  2.25
CS(=O)(=O)C(F)c1ccccc1>>CS(=O)OC1C=CC=C/C1=C/F  1.73  2.57
O=[N+]([O-])[C@@H](c1ccccc1)[C@H]1CO1>>O=NO[C@H]1C=CC=C/C1=C\[C@H]1CO1  1.33  2.22
O=[N+]([O-])C(Cl)c1ccccc1>>O=NOC1C=CC=C/C1=C/Cl  1.16  2.26
O=[N+]([O-])C(Cl)c1ccccc1>>O=NOC1C=CC=C/C1=C\Cl  1.18  2.14